CS(=O)(=O)c1ccccn1 with 6 partners: lowest computed barriers found (gas phase, no zero-point energy; relative to separate molecules; ±4 kJ/mol)

| partner | products | barrier (kJ/mol) | reaction energy (kJ/mol) |
|---|---|---|---|
| phosphaethene | CS(=O)(=O)[C@]12C=C[C@H](C=N1)PC2 | 54 | -73 |
| formonitrile oxide | CS(=O)(=O)C1=CC=CC2ON=CN12 | 72 | -54 |
| nitrone | CN1C[C@]2(S(C)(=O)=O)N=CC=C[C@@H]2O1 | 76 | -11 |
| dimethylborane | CB(C)O[SH](C)(=O)c1ccccn1 | 108 | 53 |
| hydrogen bromide | CS(=O)(=O)C1(Br)C=CCC=N1 | 178 | 51 |
| vinyl alcohol | CS(=O)(O)(CC=O)c1ccccn1 | 186 | 175 |